Computed reactions, easiest found (electronic energies, gas phase; products apart; closed-shell steps only; ±0.03 eV)

Start: CO/C(N)=C(/CN)CC(C)O
- CC(O)CC(=C=N)CN.CO: barrier 2.70 eV, ΔE 1.16 eV
- CC=O.CO/C(N)=C(\C)CN: barrier 3.73 eV, ΔE 0.70 eV